Calculated reaction energies (gas phase, electronic energies; reactants and products apart; closed-shell steps only; from a machine-learned potential)

reaction, reaction energy (kcal/mol)
BrCC1=NC1.CC(=S)CF>>C=C(CF)SC1(CBr)CN1  -24.4 ± 0.7
BrCC1=NC1.CC(=S)CF>>C/C(=C\F)SC1(CBr)CN1  -28.5 ± 0.7
BrCC1=NC1.CC(=S)CF>>CC(S)(CF)N1C=C1CBr  +11.1 ± 0.7
BrCC1=NC1.CC(=S)CF>>C=N[C@]1(CBr)S[C@]1(C)CF  -43.7 ± 0.7
BrCC1=NC1.CC(=S)CF>>CC(CF)SN1C/C1=C\Br  -5.3 ± 0.7
C1=NSC2(CCC2)N1>>[S-]/N=C\[NH+]=C1CCC1  +38.5 ± 0.6
C1=NSC2(CCC2)N1>>C1=N[SH+]C2(CCC2)[N-]1  +30.6 ± 0.6
C1=NSC2(CCC2)N1>>CCCc1ncns1  -30.9 ± 0.6
C/C(O)=C\B(O)O>>CC(=O)CB(O)O  -10.8 ± 0.5
C/C(O)=C\B(O)O>>C=C(C)O.O=BO  +30.7 ± 0.5
C/C(O)=C\B(O)O>>C[C@H](O)[C@H]1OB1O  +40.8 ± 0.5
C/C(O)=C\B(O)O>>CC#CB(O)O.O  +25.8 ± 0.5
C/C(O)=C\B(O)O>>C=C=CB(O)O.O  +30.1 ± 0.5
OC/C(O)=C\c1ccccc1>>OC1(Cc2ccccc2)CO1  +8.8 ± 0.4
OC/C(O)=C\c1ccccc1>>CO.O=C=Cc1ccccc1  +19.6 ± 0.4
C#CC(O)PS>>C=C=CO.P=S  +19.4 ± 0.4
C#CC(O)PS>>C#C/C=P\S.O  +1.6 ± 0.4
C#CC(O)PS>>OC=C=CPS  -4.1 ± 0.4
O/C(=C/[SiH3])COC(F)(F)F>>O=C(C[SiH3])COC(F)(F)F  -9.9 ± 0.7
O/C(=C/[SiH3])COC(F)(F)F>>COC(F)(F)F.O=C=C[SiH3]  +9.1 ± 0.7
NC(=O)C(=O)SSNO>>NC(=O)C(O)=S.ON=S  +24.8 ± 0.6
NC(=O)C(=O)SSNO>>NC(=O)C1(O)ONSS1  +3.1 ± 0.7
NC(=O)C(=O)SSNO>>N=C(O)C(=O)SSNO  +13.6 ± 0.6
NC(=O)C(=O)SSNO>>N=S.NC(=O)C(=O)SO  +17.5 ± 2.1
C[C@H]1O[C@]1(N)O.NB/C(N)=C/S>>CC1OC1(N)O[BH-](N)C(=[NH2+])CS  -9.8 ± 0.8